Loss of formaldehyde, calculated barrier (electronic energies, gas phase; closed-shell steps only; ±0.6 kcal/mol)

(barrier; kcal/mol)
CC#CCSSCCCO>>C=O.CC#CCSSCC  94.6
O=C(O)CSSCO>>C=O.O=C(O)C[SH]=S  38.2
CN=C=C=C(OC)C(N)=S>>C/N=C\C#CC(N)=S.C=O  53.5
C=C(CO)C(S)CO>>C=C(CO)CS.C=O  97.1
OCSSCCl>>C=O.SSCCl  53.3
CCCSC#CCCO>>C=C=CSCCC.C=O  47.4
OCCCSSCF>>C=O.CCSSCF  94.0
CCC/C(CO)=C(\N)Br>>C=O.CCC/C=C(\N)Br  71.2
OCSSCc1ccc(F)cc1>>C=O.Fc1ccc(CSS)cc1  53.3
CCNC(CN)CO>>C=O.CCNCCN  94.0